Computed activation energies (gas phase, no zero-point energy; relative to separate molecules; closed-shell steps only; from a machine-learned potential)

From O=[O+][O-].c1c[nH]c(C2CCC2)c1
- OOOC1C=CC(C2CCC2)=N1: barrier 2.4 ± 2.2 kcal/mol
- OOOC1(C2CCC2)C=CC=N1: barrier 7.5 ± 2.2 kcal/mol
- C1=C[C@H]2OOO[C@@]2(C2CCC2)N1: barrier 8.2 ± 0.9 kcal/mol

From O=C(CCF)SCCc1ccccc1
- C=Cc1ccccc1.OC(=S)CCF: barrier 56.7 ± 1.0 kcal/mol
- O/C(=C\CF)SCCc1ccccc1: barrier 69.8 ± 1.0 kcal/mol

From CC(C)(C)c1ccc[nH]1.Cl
- CC(C)(C)C1=NCC=C1.Cl: barrier 14.3 ± 0.7 kcal/mol
- CC(C)(C)C1(Cl)CC=CN1: barrier 18.2 ± 0.7 kcal/mol
- CC(C)(C)C1=CCC(Cl)N1: barrier 23.3 ± 0.7 kcal/mol

From C1=C2PCNCC2O1
- O=CC1=CCNCP1: barrier 23.8 ± 0.6 kcal/mol
- C1=C2[P-]C[NH2+]CC2O1: barrier 49.8 ± 0.6 kcal/mol
- C=NCC1OCC1=P: barrier 52.9 ± 0.6 kcal/mol

From CSC(=O)CF
- COC(=S)CF: barrier 64.2 ± 0.4 kcal/mol
- CS.O=C=CF: barrier 68.2 ± 0.4 kcal/mol
- CS/C(O)=C\F: barrier 71.8 ± 0.4 kcal/mol
- CSCC(=O)F: barrier 73.5 ± 0.4 kcal/mol
- CSCF.[C-]#[O+]: barrier 90.2 ± 2.0 kcal/mol
- F.O=C1CCS1: barrier 91.9 ± 0.4 kcal/mol
- C=S.O=CCF: barrier 122.4 ± 0.4 kcal/mol

From CC(=O)Nc1ccc[nH]1.CS
- CSC1(NC(C)=O)C=CCN1: barrier 34.7 ± 0.8 kcal/mol
- CS[C@H]1C=C[C@H](NC(C)=O)N1: barrier 41.3 ± 0.8 kcal/mol
- CSC1C=C(NC(C)=O)NC1: barrier 41.5 ± 0.8 kcal/mol
- CSC1CC=C(NC(C)=O)N1: barrier 47.6 ± 0.8 kcal/mol
- CC(=O)N[C@H]1C=C[C@H](CS)N1: barrier 67.0 ± 0.8 kcal/mol

From C#[N+][O-].C=C(C)c1ccc[nH]1
- C=C(C)c1cccn1/C=N\O: barrier 25.9 ± 0.8 kcal/mol

From CS.[SiH3]c1ccc[nH]1
- CSC1([SiH3])C=CCN1: barrier 38.0 ± 0.6 kcal/mol
- CSC1C=C([SiH3])NC1: barrier 46.6 ± 0.6 kcal/mol

From [SiH4].c1cc[nH]c1
- [SiH3]C1C=CCN1: barrier 41.3 ± 0.5 kcal/mol
- [SiH3]C1C=CNC1: barrier 64.0 ± 0.4 kcal/mol
- [H][H].[SiH3]c1cc[nH]c1: barrier 73.2 ± 0.4 kcal/mol

From [N-]=[N+]=N.c1cc[nH]c1
- [N-]=[N+]=NC1CC=CN1: barrier 28.4 ± 0.6 kcal/mol
- [N-]=[N+]=NC1C=CNC1: barrier 29.8 ± 0.6 kcal/mol
- C1=C[C@H]2NN=N[C@H]2N1: barrier 31.1 ± 0.6 kcal/mol
- C1=C[C@H]2N=NN[C@H]2N1: barrier 31.1 ± 0.6 kcal/mol
- N#N.[NH-][NH+]1C=CC=C1: barrier 42.8 ± 0.6 kcal/mol
- [NH-][N+]1=N[C@H]2C=C[C@@H]1N2: barrier 44.0 ± 0.6 kcal/mol

From C=[N+](C)[O-].CSc1ccc[nH]1
- CSC1=[NH+]C(CN(C)[O-])C=C1: barrier 25.0 ± 0.8 kcal/mol
- C=NC.CS(=O)c1ccc[nH]1: barrier 50.6 ± 0.8 kcal/mol
- C=[N+](C)Oc1ccc[nH]1.C[S-]: barrier 70.3 ± 1.2 kcal/mol
- C=NC.CSC1=CC=C[NH+]1[O-]: barrier 70.8 ± 0.8 kcal/mol

From CN(C)c1ccc[nH]1.[SiH4]
- CN(C)[C@H]1C=C[C@H]([SiH3])N1: barrier 37.0 ± 0.7 kcal/mol
- CN(C)C1([SiH3])C=CCN1: barrier 41.2 ± 0.6 kcal/mol
- CN(C[SiH3])c1ccc[nH]1.[H][H]: barrier 81.9 ± 0.7 kcal/mol